Calculated barriers (electronic energies, gas phase; relative to separate molecules; ±0.9 kcal/mol)

{"reactant": "CN(C)/C=C/C1CO1.c1ccoc1", "reactions_kcal_mol": [{"product": "CN(C)[C@H]1[C@H]([C@H]2CO2)[C@@H]2C=C[C@H]1O2", "barrier": 30.3, "type": "[4+2] cycloaddition"}, {"product": "CN(C)/C=C/[C@H]1O[C@H]1[C@H]1C=CCO1", "barrier": 62.9, "type": "addition"}]}